Addition, calculated (electronic energies, gas phase; relative to the pair in contact; ±3 kJ/mol)

barrier, reaction energy in kJ/mol
Nc1ccc(CC(=O)Cl)cc1.[CH2-]C#N | N#CCC1C=C(N)[CH-]C=C1CC(=O)Cl | 61 | 12
C=[O+]C.O=C(O)CC(=O)Cl | COCO/C(Cl)=C\C(O)=[OH+] | 129 | -18
O=C(Cl)Cc1cccs1.[C-]#N | N#CC1[CH-]C=C(CC(=O)Cl)S1 | 139 | 89
COCC(=O)Cl.O=[N+]=O | C/[O+]=C/C(Cl)O[N+](=O)[O-] | 190 | 78
C#CCC(=O)Cl.C=[NH2+] | C=[NH+]/C=C/CC(=O)Cl | 216 | -114
O=C(Cl)CCCl.O=[N+]=O | O=[N+](O)O/C(Cl)=C\CCl | 228 | 141